Calculated reaction energies (gas phase, electronic energies; products apart; closed-shell steps only; machine-learned potential, ±0.6 kcal/mol)

reaction, reaction energy (kcal/mol)
CC1=CO[C@H](Cl)[C@@]1(C)O>>Cc1coc(Cl)c1C.O  1.1
CC1=CO[C@H](Cl)[C@@]1(C)O>>C=C1C(C)=COC1Cl.O  12.1
CC1=CO[C@H](Cl)[C@@]1(C)O>>C[C@@H]1[C@@H]2O[C@H](Cl)[C@@]1(C)O2  17.8
CC1=CO[C@H](Cl)[C@@]1(C)O>>C/C(=C/Cl)C(C)(O)C=O  6.0
CC1=CO[C@H](Cl)[C@@]1(C)O>>C/C(C=O)=C(\O)C(C)Cl  -3.5
CC1=CO[C@H](Cl)[C@@]1(C)O>>CC(=O)/C(C)=C\OCCl  10.3
CC1=CO[C@H](Cl)[C@@]1(C)O>>C.CC1=COC(Cl)C1=O  6.9
CC1=CO[C@H](Cl)[C@@]1(C)O>>C=C(C)C(C)(O)C(=O)Cl  -3.7